[1,3] hydrogen shift: 15 computed examples (gas phase, no zero-point energy; closed-shell steps only; from a machine-learned potential)

(reaction energy, barrier; kJ/mol)
C=C(O)C(=O)C#CO | CC(=O)C(=O)C#CO | -12 ± 1 | 288 ± 1
C=C[C@H](C(N)=S)[C@H](O)F | C=C/C(=C(\N)S)C(O)F | 67 ± 3 | 244 ± 3
C=C(CC)COC(=O)NN[SiH3] | C=C(CC)CO/C(O)=N\N[SiH3] | 79 ± 3 | 214 ± 3
C#CCC(Cl)CN | C#CC[C-](Cl)C[NH3+] | 264 ± 2 | 289 ± 2
C/N=C(\C(Cl)=C=CO)[SiH](C)O | C/N=C(\C(Cl)=C\C=O)[SiH](C)O | -95 ± 3 | 200 ± 3
CC#CCC(C)(N)CC | CC#CCC(C)([NH3+])[CH-]C | 315 ± 3 | 317 ± 3
CC[C@](C)(O)[C@H](C)/C=N/O | CCC(C)(O)/C(C)=C/NO | 57 ± 3 | 305 ± 3
CCC(C)=C=C(N)C(C)C | CC/C(C)=[C-]\C([NH3+])=C(C)C | 245 ± 3 | 321 ± 3
CCC1N=CCC1=O | CCC1=C(O)CC=N1 | 35 ± 2 | 328 ± 2
C=C[C@](C)(N)[C@@](C)(F)Cl | C=[C-][C@](C)([NH3+])[C@@](C)(F)Cl | 290 ± 3 | 300 ± 3
CO/N=C1\C=COC1 | CONc1ccoc1 | 15 ± 2 | 301 ± 2
C=C[C@H](C(N)=S)[C@H](O)F | C=C[C@H](C(=N)S)[C@H](O)F | 44 ± 3 | 172 ± 3
NC1=NCNC1=O | N=C1NCNC1=O | 36 ± 2 | 256 ± 2
C#COPC(=C=O)C1CO1 | C#CO/P=C(\C=O)C1CO1 | 5 ± 3 | 195 ± 3
COC/C(C)=[NH+]\[B-](F)(F)F | CO/C=C(\C)[NH2+][B-](F)(F)F | 27 ± 3 | 369 ± 3